Computed reactions, easiest found (gas phase, electronic energies; products apart; machine-learned potential, ±0.7 kcal/mol)

{"reactant": "S=C(NCCl)Nc1ccncc1", "reactions_kcal_mol": [{"product": "S/C(=N/c1ccncc1)NCCl", "barrier": 35.0, "reaction_energy": 10.9, "type": "[1,3] hydrogen shift"}, {"product": "S/C(=N/CCl)Nc1ccncc1", "barrier": 35.7, "reaction_energy": 13.3, "type": "[1,3] hydrogen shift"}, {"product": "Cl.c1cc(NC2=NCS2)ccn1", "barrier": 36.2, "reaction_energy": 24.9, "type": "loss of hydrogen chloride"}, {"product": "[S-]/C(=N\\CCl)[NH2+]c1ccncc1", "barrier": 47.5, "reaction_energy": 30.7, "type": "[1,3] hydrogen shift"}, {"product": "N=C1C=CN=CC1.S=C=NCCl", "barrier": 76.0, "reaction_energy": 48.7}, {"product": "S=C(/N=C1\\C=CN=CC1)NCCl", "barrier": 79.0, "reaction_energy": 27.4, "type": "[1,3] hydrogen shift"}, {"product": "S=C(/N=C1/C=CN=CC1)NCCl", "barrier": 84.2, "reaction_energy": 25.4}]}

{"reactant": "CONC(=S)NC(F)F", "reactions_kcal_mol": [{"product": "CO/N=C(/S)NC(F)F", "barrier": 34.5, "reaction_energy": 4.6, "type": "[1,3] hydrogen shift"}, {"product": "C=O.N=C(S)NC(F)F", "barrier": 35.9, "reaction_energy": -17.6, "type": "loss of formaldehyde"}, {"product": "CON/C(S)=N\\C(F)F", "barrier": 37.1, "reaction_energy": 13.3, "type": "[1,3] hydrogen shift"}, {"product": "CONC(=S)/N=C/F.F", "barrier": 53.3, "reaction_energy": 16.5, "type": "loss of hydrogen fluoride"}]}

{"reactant": "C=C(C)NC(=S)NCF", "reactions_kcal_mol": [{"product": "CC(C)=[NH+]/C([S-])=N/CF", "barrier": 34.0, "reaction_energy": 16.7, "type": "[1,5] hydrogen shift"}, {"product": "C=C(C)[NH2+]/C([S-])=N/CF", "barrier": 48.7, "reaction_energy": 28.6, "type": "[1,3] hydrogen shift"}, {"product": "C=C(C)NC1=NCS1.F", "barrier": 51.2, "reaction_energy": 23.4, "type": "loss of hydrogen fluoride"}, {"product": "C=NC(=S)NC(=C)C.F", "barrier": 51.4, "reaction_energy": 18.7, "type": "loss of hydrogen fluoride"}, {"product": "CC(C)=NC(=S)NCF", "barrier": 65.0, "reaction_energy": -2.2, "type": "[1,3] hydrogen shift"}, {"product": "C=C1CC(S)(NCF)N1", "barrier": 76.4, "reaction_energy": 26.3}]}

{"reactant": "CC(=O)CNC(=S)NS(C)(=O)=O", "reactions_kcal_mol": [{"product": "CC(=O)CNC(=S)N=S(C)(=O)O", "barrier": 45.1, "reaction_energy": 16.1, "type": "[1,3] hydrogen shift"}, {"product": "CC(=O)C[NH2+]C(=S)N=S(C)(=O)[O-]", "barrier": 49.4, "reaction_energy": 21.4, "type": "[1,3] hydrogen shift"}, {"product": "CC(=O)CN=C=S.CS(=N)(=O)O", "barrier": 51.8, "reaction_energy": 45.0}, {"product": "CC(=O)C/N=C(\\[S-])[NH2+]S(C)(=O)=O", "barrier": 55.2, "reaction_energy": 37.4, "type": "[1,3] hydrogen shift"}]}

{"reactant": "CNC(=S)Nc1ccc(C#N)cc1", "reactions_kcal_mol": [{"product": "C[NH2+]/C([S-])=N/c1ccc(C#N)cc1", "barrier": 38.7, "reaction_energy": 19.8, "type": "[1,3] hydrogen shift"}, {"product": "C/N=C([S-])/[NH+]=C1/C=CC(C#N)=CC1", "barrier": 51.0, "reaction_energy": 46.8, "type": "[1,5] hydrogen shift"}]}

{"reactant": "CC#CNC(=S)NN", "reactions_kcal_mol": [{"product": "CC#C/N=C(/S)NN", "barrier": 36.0, "reaction_energy": 12.1, "type": "[1,3] hydrogen shift"}, {"product": "CC#CN/C(S)=N\\N", "barrier": 37.8, "reaction_energy": 13.6, "type": "[1,3] hydrogen shift"}, {"product": "CC=C=[NH+]/C([S-])=N/N", "barrier": 47.8, "reaction_energy": 23.9, "type": "[1,5] hydrogen shift"}]}